Loss of hydrogen chloride, calculated (electronic energies, gas phase; products apart; closed-shell steps only; from a machine-learned potential)

reaction energy, barrier in kJ/mol
- C=C1[C@H](Cl)[C@]1(C)O → C=C=CC(C)=O.Cl: -33 ± 2, 138 ± 2
- NC[C@H]([C@H](O)Cl)[C@H](F)NO → Cl.NC[C@H](C=O)[C@H](F)NO: 61 ± 3, 154 ± 3
- C[C@H](S)[C@@H](C)[C@](C)(Cl)C(O)=S → C=C(C(O)=S)[C@H](C)[C@H](C)S.Cl: 47 ± 3, 212 ± 3
- CO[C@]1(NN)C[C@]1(C)Cl → C=C1CC1(NN)OC.Cl: 137 ± 3, 296 ± 3
- C#CC[SiH2]Cl → C#CC=[SiH2].Cl: 300 ± 1, 331 ± 1
- CCC/C(O)=C(\C)Cl → C=C=C(O)CCC.Cl: 154 ± 2, 334 ± 2